[R]C=COCC(=C)C#N ([3,3] sigmatropic shift): computed barriers against R (gas phase, no zero-point energy; lowest routes found; ±0.7 kcal/mol)

R = hydroxy: C=C(C#N)CO/C=C\O → C=C(C#N)CC(O)C=O

barrier, kcal/mol
C=C(C#N)CO/C=C\O → C=C(C#N)CC(O)C=O: 25.7
C=COCC(=C)C#N → C=C(C#N)CCC=O: 28.9
C=C(C#N)CO/C=C\P(C)C → C=C(C#N)CC(C=O)P(C)C: 30.3
C=C(C#N)CO/C=C\C(F)(F)F → C=C(C#N)CC(C=O)C(F)(F)F: 33.6
C=C(C#N)CO/C=C\C#N → C=C(C#N)CC(C#N)C=O: 34.4